Computed reactant, transition state and product (gas phase, electronic energies; ±0.6 kcal/mol)

CSC1=C(C)C(=O)C1 → C=C(SC)C(C)=C=O (ring opening)

Start (Å)
C 2.2 1.7 0.3
S 1.0 1.2 -0.9
C 0.1 0.0 -0.1
C -1.1 -0.6 -0.4
C -2.0 -0.6 -1.5
C -1.0 -1.4 0.9
O -1.6 -2.2 1.5
C 0.4 -0.7 1.3
H 1.8 2.1 1.2
H 2.8 0.8 0.6
H 2.9 2.4 -0.2
H -2.4 0.4 -1.6
H -1.5 -0.9 -2.4
H -2.8 -1.3 -1.3
H 0.3 -0.0 2.2
H 1.2 -1.3 1.3

Saddle point (Å), 28 kcal/mol above the start
C 2.5 1.3 0.0
S 1.1 0.7 -1.0
C 0.1 -0.1 0.1
C -1.2 -0.6 -0.2
C -2.1 -0.2 -1.3
C -1.2 -1.6 0.7
O -1.6 -2.7 1.1
C 0.4 -0.4 1.5
H 2.0 1.8 0.9
H 3.1 0.5 0.3
H 3.0 2.1 -0.6
H -2.4 0.8 -1.2
H -1.7 -0.4 -2.3
H -3.0 -0.8 -1.2
H -0.3 -0.1 2.2
H 1.4 -0.7 1.8

Product (Å), 7 kcal/mol from the start
C 2.4 1.2 -0.2
S 1.0 0.5 -1.0
C 0.1 -0.2 0.3
C -1.2 -0.7 -0.1
C -2.0 -0.1 -1.2
C -1.6 -1.8 0.5
O -1.9 -2.8 1.0
C 0.5 -0.2 1.6
H 2.1 1.9 0.6
H 3.1 0.4 0.3
H 3.0 1.7 -0.9
H -2.3 0.9 -0.9
H -1.5 -0.1 -2.2
H -3.0 -0.6 -1.3
H -0.2 -0.6 2.4
H 1.5 0.1 1.9

Changing bonds at start, saddle and product (Å; atoms numbered as listed): C6–C8 1.55, 2.13, 2.90


CCCC1=COCC1C → CCCC(C=O)=C(C)C

Start (Å)
C -0.2 2.9 1.5
C 0.2 1.9 0.5
C 0.1 0.4 1.1
C 0.5 -0.6 0.1
C 1.5 -1.5 0.2
O 1.6 -2.4 -0.8
C 0.7 -1.9 -1.8
C -0.3 -1.0 -1.1
C -1.6 -1.6 -0.8
H -1.3 2.7 1.9
H 0.4 2.9 2.4
H -0.2 3.9 1.1
H -0.5 1.9 -0.4
H 1.2 2.1 0.2
H 0.8 0.4 2.0
H -0.9 0.3 1.5
H 2.2 -1.6 1.0
H 1.3 -1.4 -2.6
H 0.3 -2.8 -2.3
H -0.5 -0.1 -1.8
H -2.3 -1.0 -0.3
H -1.4 -2.5 -0.2
H -2.1 -1.9 -1.7

Saddle point (Å), 67 kcal/mol above the start
C -0.2 2.8 1.6
C 0.2 1.8 0.5
C 0.2 0.4 1.0
C 0.6 -0.6 0.0
C 1.7 -1.5 0.2
O 2.1 -2.4 -0.6
C 0.4 -1.8 -2.1
C -0.3 -1.1 -1.0
C -1.7 -1.6 -0.7
H -1.2 2.6 1.9
H 0.4 2.8 2.4
H -0.2 3.9 1.2
H -0.5 1.9 -0.3
H 1.2 2.1 0.1
H 0.9 0.3 1.9
H -0.8 0.2 1.4
H 2.2 -1.4 1.1
H 1.3 -1.3 -2.4
H -0.1 -2.5 -2.7
H -0.4 -0.5 -2.1
H -2.3 -0.8 -0.2
H -1.6 -2.4 -0.0
H -2.2 -1.9 -1.6

Product (Å), -1 kcal/mol from the start
C -0.3 2.5 1.9
C 0.1 1.7 0.7
C 0.2 0.2 1.1
C 0.6 -0.6 -0.1
C 2.1 -0.8 -0.2
O 2.7 -1.1 -1.2
C 0.2 -2.1 -2.1
C -0.3 -1.2 -1.0
C -1.7 -1.0 -0.9
H -1.3 2.2 2.3
H 0.4 2.4 2.7
H -0.4 3.6 1.7
H -0.6 1.8 -0.1
H 1.0 2.0 0.3
H 0.9 0.1 1.9
H -0.8 -0.1 1.5
H 2.6 -0.5 0.8
H 1.1 -2.5 -1.9
H -0.6 -2.9 -2.3
H 0.2 -1.5 -3.0
H -2.0 -0.3 -0.2
H -2.2 -2.0 -0.6
H -2.1 -0.8 -1.9

Changing bonds at start, saddle and product (Å; atoms numbered as listed): O6–C7 1.44, 2.28, 2.86; C8–H20 1.09, 1.24, 2.14; C7–H20 2.16, 1.46, 1.09


CN(C)C(C)(BP)CO → CC1(CO)[BH-](P)[N+]1(C)C (ring closure (ring of 3))

Start (Å)
C 1.4 1.2 1.3
N 1.1 0.7 -0.1
C 2.1 -0.1 -0.6
C -0.3 0.2 -0.3
C -0.4 -0.5 -1.7
B -0.7 -0.8 0.9
P -0.4 -2.7 0.9
C -1.3 1.3 -0.2
O -2.6 0.7 -0.2
H 0.6 1.8 1.7
H 1.5 0.3 2.0
H 2.3 1.8 1.2
H 3.1 0.4 -0.4
H 2.1 -0.3 -1.6
H 2.2 -1.1 -0.0
H -0.1 0.2 -2.4
H -1.5 -0.7 -1.8
H 0.2 -1.4 -1.8
H -1.0 -0.4 2.0
H -1.4 -3.2 1.7
H -0.8 -3.1 -0.4
H -1.2 1.9 -1.1
H -1.1 1.9 0.7
H -3.2 1.4 0.0

Saddle point (Å), 3 kcal/mol above the start
C 1.3 1.4 1.2
N 1.0 0.5 0.1
C 2.1 -0.4 -0.3
C -0.4 0.1 -0.3
C -0.5 -0.3 -1.8
B -0.5 -1.0 0.8
P -0.0 -2.8 0.7
C -1.4 1.3 -0.1
O -2.7 0.9 -0.4
H 0.6 2.2 1.2
H 1.2 0.9 2.2
H 2.3 1.8 1.0
H 2.9 0.3 -0.6
H 1.9 -1.0 -1.1
H 2.4 -1.0 0.5
H -0.1 0.4 -2.4
H -1.5 -0.5 -2.0
H 0.0 -1.3 -1.9
H -0.8 -0.6 1.9
H -0.9 -3.4 1.6
H -0.7 -3.2 -0.5
H -1.0 2.1 -0.8
H -1.3 1.6 0.9
H -3.3 1.5 -0.2

Product (Å), -12 kcal/mol from the start
C 1.2 1.2 1.4
N 0.8 0.0 0.5
C 2.0 -0.5 -0.2
C -0.5 0.1 -0.3
C -0.3 -0.3 -1.8
B -0.5 -0.9 0.9
P -0.2 -2.8 0.7
C -1.2 1.4 -0.2
O -2.4 1.3 -0.9
H 0.3 1.5 1.9
H 1.9 0.8 2.1
H 1.5 2.0 0.8
H 2.4 0.2 -0.9
H 1.8 -1.4 -0.7
H 2.8 -0.7 0.6
H 0.2 0.4 -2.4
H -1.3 -0.3 -2.2
H 0.1 -1.3 -1.9
H -0.9 -0.6 1.9
H -1.2 -3.3 1.5
H -0.9 -3.1 -0.5
H -0.6 2.2 -0.7
H -1.4 1.7 0.8
H -3.0 2.0 -0.7

Changing bonds at start, saddle and product (Å; atoms numbered as listed): N2–B6 2.56, 2.22, 1.62